Lowest calculated barriers found (gas phase, electronic energies; reactants and products apart; from a machine-learned potential, ±0.03 eV)

reaction, reaction energy, barrier (eV)
C/C(=N\C(C)C)C(C)(C)Cl >> C=C(C)/C(C)=N/C(C)C.Cl  0.79  2.12
C/C(=N\C(C)C)C(C)(C)Cl >> C.C=C(/N=C\C)C(C)(C)Cl  0.96  3.64
CC1ON(C(O)(O)C(=O)F)S1 >> CC1ONS1.O=C(O)C(=O)F  0.38  1.63
CC1ON(C(O)(O)C(=O)F)S1 >> CC1ON(C(=O)C(=O)F)S1.O  0.38  2.19
CC(=O)CC(=O)B(O)O >> C=C(C)OB(O)O.[C-]#[O+]  -0.61  0.72
CC(=O)CC(=O)B(O)O >> C=C(C)O.O=BO.[C-]#[O+]  1.56  2.02
CC(=O)CC(=O)B(O)O >> CC1(O)CC(=O)B(O)O1  0.12  2.05
CC(=O)CC(=O)B(O)O >> C=C(O)B(O)O.C=C=O  1.41  2.61
CC(=O)CC(=O)B(O)O >> CC(=O)/C=C(/O)B(O)O  -0.03  2.65
CC(=O)CC(=O)B(O)O >> C=C1CC(O)(B(O)O)O1  1.06  2.72
CC(=O)CC(=O)B(O)O >> C=C(O)CC(=O)B(O)O  0.55  3.11
CC(=O)CC(=O)B(O)O >> CC(=O)OB(O)C(C)=O  -0.08  3.87
C1=N[C@@H]2O[C@@H]2C1.CCS/C=C/F >> CCS[C@@H](CF)N1C=C[C@H]2O[C@H]21  -0.78  2.08